Computed reactions and their energies (gas phase, no zero-point energy; reactants and products apart; ±0.7 kcal/mol)

reaction, reaction energy (kcal/mol)
CCC=O.c1cc[nH]c1>>CC[C@@H]1O[C@H]2C=C[C@@H]1N2,12
CCC=O.c1cc[nH]c1>>CC[C@@H](O)[C@H]1C=CN=C1,4
CCC=O.c1cc[nH]c1>>C/C=C\OC1C=CNC1,18
CCC=O.c1cc[nH]c1>>C/C=C/OC1C=CNC1,18
CCC=O.c1cc[nH]c1>>CCC(=O)C1C=CCN1,-1
CCC=O.c1cc[nH]c1>>CCC(O)c1cc[nH]c1,-15
O=CCCC(=O)O.c1cc[nH]c1>>O=C(O)C/C=C/OC1C=CNC1,18
O=CCCC(=O)O.c1cc[nH]c1>>O=CCCC(O)(O)n1cccc1,2
O=CCCC(=O)O.c1cc[nH]c1>>CCC(=O)O.O=Cn1cccc1,-7
CP(C)CC=O.c1cc[nH]c1>>CP(C)CC(O)n1cccc1,-13
CC(=O)CN.c1cc[nH]c1>>C[C@@](O)(CN)[C@H]1C=CN=C1,10
CC(=O)CN.c1cc[nH]c1>>C[C@@](O)(CN)[C@@H]1C=CN=C1,10
CC(=O)CN.c1cc[nH]c1>>C/C(=C\N)OC1CC=CN1,16
CC(=O)CN.c1cc[nH]c1>>CC(O)(CN)n1cccc1,-11
CC(=O)CN.c1cc[nH]c1>>CC(O)(CN)c1cc[nH]c1,-15
CC(=O)CN.c1cc[nH]c1>>CC(=O)CNC1C=CNC1,11
CC(=O)CN.c1cc[nH]c1>>CC(=O)CNC1CC=CN1,6
O=CCCF.c1cc[nH]c1>>FCC[C@@H]1O[C@@H]2C=C[C@H]1N2,11
O=CCCF.c1cc[nH]c1>>O[C@@H](CCF)[C@H]1C=CN=C1,2
O=CCCF.c1cc[nH]c1>>FC/C=C/OC1CC=CN1,12
O=CCCF.c1cc[nH]c1>>O=C(CCF)C1C=CCN1,-2
O=CCCF.c1cc[nH]c1>>OC(CCF)c1cc[nH]c1,-16
O=CCCF.c1cc[nH]c1>>O=CC[C@@H](F)[C@@H]1C=CCN1,2
CC(=O)c1ccco1.[SiH4]>>C/C(O[SiH3])=C1/CC=CO1,-20
CC(=O)c1ccco1.[SiH4]>>CC(O[SiH3])c1ccco1,-35
CC(=O)c1ccco1.[SiH4]>>CC(=O)C1([SiH3])C=CCO1,-4
CC(=O)c1ccco1.[SiH4]>>CC(=O)[C@@H]1C=C[C@@H]([SiH3])O1,-3
CC(=O)c1ccco1.[SiH4]>>C/C(O)=C1\OC=CC1[SiH3],2
CC(=O)c1ccco1.[SiH4]>>CC(=O)C1([SiH3])CC=CO1,-7
CC(=O)c1ccco1.[SiH4]>>C/C(O[SiH3])=C1\CC=CO1,-21